Addition: 10 computed examples (gas phase, no zero-point energy; relative to separate molecules; machine-learned potential)

reaction energy in kJ/mol
- OCCNCF.S=C=C=C1BC1 → FCNCCO/C(C=S)=C1/BC1: -133 ± 9
- CN(C)OC=S.ON/C=C/Br → CN(C)O[C@H](S)[C@H](Br)/C=N/O: -104 ± 3
- C=CCC(N)=O.S=c1occn1Cl → C=CCC(=N)OC1(S)OC=CN1Cl: 96 ± 4
- N#CC1CN1.OC1=CCOP1 → N=C([C@H]1COP=C1O)[C@@H]1CN1: -67 ± 3
- C=C1CC=C1O.CC12C=C1N2 → C=C1CC[C@]1(O)[C@H]1C2=N[C@]21C: -138 ± 3
- B1C2=C1OC2.CC(O)(Br)CN → CC(Br)(CN)[OH+][BH-]1C2=C1OC2: 53 ± 3
- COCC(O)F.O=CSC#CBr → COC[C@H](F)O[C@H](O)SC#CBr: -13 ± 4
- C=N/C(P)=C/O.S=C(Cl)C1CS1 → C=NC(=P)[C@H](O)[C@@](S)(Cl)[C@H]1CS1: -73 ± 4
- O[C@]1(F)[C@H]2N[C@H]21.S=CCC1=CC1 → F[C@@]1(O[C@H]2C[C@@H]2CC=S)[C@H]2N[C@H]21: -158 ± 4
- COCC(=O)F.O=C1CNSC1 → COCC(O)(F)N1CC(=O)CS1: -52 ± 4